Easiest reactions found, calculated (gas phase, no zero-point energy; reactants and products apart; from a machine-learned potential, ±0.8 kcal/mol)

Reactions of C1OOO1.NC(Cl)CBS

| product | barrier (kcal/mol) | reaction energy (kcal/mol) |
|---|---|---|
| C=O.NC(Cl)CBOOS | 9.9 | -64.1 |
| C=O.NC(Cl)CB(S)OO | 19.9 | -102.2 |